Loss of water, calculated reaction energy and barrier (electronic energies, gas phase; products apart; closed-shell steps only; ±2 kJ/mol)

(reaction energy, barrier; kJ/mol)
C=NO[C@@H](F)[C@](N)(O)N=C>>C=NOC(F)C(=N)N=C.O  57  227
CC(N)(O)CCN>>C/C(N)=C/CN.O  55  243
CC1([SiH2]NCO)CO1>>C=N[SiH2]C1(C)CO1.O  79  243
CC/C(C)=C/C(=N)O>>CC/C(C)=C/C#N.O  23  263
OC(CCCl)CCBr>>ClCC/C=C/CBr.O  57  285
O=C=C1C=CC(O)(F)C1>>O.O=C=C1C=CC(F)=C1  51  291
C=CC(CO)NCC>>C=CC/C=N/CC.O  26  371